Hydrogen shift, calculated barrier and reaction energy (gas phase, no zero-point energy; closed-shell steps only)

(barrier, reaction energy; kJ/mol)
- C=CC1CNCCC1=C → C=C[C-]1C[NH2+]CCC1=C: 263 ± 3, 210 ± 3
- CC[C@@H]1C=C(C)O[C@H]1C → CCC1=C[C-](C)[OH+]C1C: 359 ± 2, 327 ± 2
- CC[C@@H]1C=C(C)O[C@H]1C → CCC1CC(C)=[O+][C-]1C: 288 ± 2, 199 ± 8
- COC1=CCSC(C)=C1Br → COC1=C[CH-][S+]=C(C)C1Br: 210 ± 3, 121 ± 3
- CC1=C(CO)N2BCC2C1 → C[C@@H]1C[C@H]2C=[BH-][N+]2=C1CO: 262 ± 3, 114 ± 3
- O=C1CCSC(CCl)=N1 → [O-]C1=CCSC(CCl)=[NH+]1: 344 ± 3, 131 ± 3
- CC1=C(CO)N2BCC2C1 → CC1=C(CO)[N+]2=C(C[BH2-]2)C1: 220 ± 3, 51 ± 3
- OC[C@@H]1SN=C[C@H]1O → OCC1[SH+][N-]C=C1O: 246 ± 3, 187 ± 2
- NS[C@@H]1SN=C(N=O)[C@H]1N → NSC1[SH+][N-]C(N=O)=C1N: 222 ± 3, 140 ± 3
- CC#C[C@@H]1CNC[C@@H]1C → CC#C[C-]1C[NH2+]CC1C: 282 ± 3, 241 ± 3
- ONCC1CCNC1 → ONCC1[CH-]C[NH2+]C1: 321 ± 2, 299 ± 2